Isomers, calculated energies in kJ/mol (gas phase, electronic energies; best shapes found; from a machine-learned potential)

isomer,energy
CC[SiH](C)OCN,0
CC[SiH2]NCOC,137 ± 2
CC[SiH2]COCN,197 ± 2

isomer,energy
CC(C)C(=O)C(=O)C=S,0
CC(C)C(=O)C(O)=C=S,8 ± 3
CC(C)C(=O)C1OC1=S,57 ± 3
CC(C)=C(O)C(O)=C=S,80 ± 3

isomer,energy
ClC[C@H]1N=N[C@](Cl)(Br)O1,0
OC/C(Cl)=N\N=C(\Cl)Br,35 ± 3
Cl[C@@H]1CO[C@@](Cl)(Br)N=N1,59 ± 3

isomer,energy
CC1=NOC(S)CN1,0
C/C(=N\O)NCC=S,34 ± 2
CC1=NOSCCN1,52 ± 2
CC(N=O)N/C=C/S,119 ± 2
CC(N=O)NCC=S,137 ± 2

isomer,energy
FC(Br)/C=C\Cl,0
C=C(Cl)C(F)Br,1 ± 2
F/C=C(\Cl)CBr,3 ± 2
C/C(Cl)=C(/F)Br,6 ± 2
C=C(F)C(Cl)Br,9 ± 2
C=CC(F)(Cl)Br,10 ± 2
F[C@@H]1C[C@]1(Cl)Br,61 ± 2

isomer,energy
C=NCN(C)C(=N)OC,0
COC1=NN(C)CN1C,43 ± 3
CN1CN(C)C2(CO2)N1,133 ± 3

isomer,energy
CC(C(N)=O)=C1CC1,0
CC(=[NH2+])C([O-])=C1CC1,154 ± 2
CC1(N)C(=O)C12CC2,164 ± 2

isomer,energy
N=C(C=S)C(=O)CO,0
NC(=C=S)C(=O)CO,7 ± 2
N=C1CSOCC1=O,9 ± 2
O=C(CO)C1=NC1S,112 ± 2

isomer,energy
CO[C@@H]1C=C(Cl)C[C@H]1O,0
COC(C=O)/C=C(\C)Cl,39 ± 3
COC/C=C(/Cl)CC=O,47 ± 3

isomer,energy
C/C=C(\C)OCC,0
CC/C=C/OCC,16 ± 1
C=CC(C)OCC,23 ± 1
C/C=C/COCC,28 ± 1
C=CCCOCC,34 ± 1
CCO[C@@H]1C[C@H]1C,55 ± 1